Calculated reaction energies (electronic energies, gas phase; machine-learned potential, ±0.02 eV)

CC/C=C(/F)N=O
* C/C=C\C(F)=N/O, ΔE = -0.75 eV
* FC1=NOCCC1, ΔE = -1.06 eV